Computed reactant, transition state and product (electronic energies, gas phase; from a machine-learned potential, ±0.6 kcal/mol)

N/C(S)=C\OC(N)F → NC(F)O/C=C(\[NH3+])[S-] ([1,3] hydrogen shift)

15
reactant, positions in Å
N -1.026 -2.095 -0.631
C 0.225 -1.484 -0.715
S 1.543 -2.438 -1.380
C 0.465 -0.222 -0.342
O -0.615 0.576 -0.017
C -0.344 1.510 0.977
N 0.490 2.535 0.487
F -1.588 1.966 1.352
H -1.223 -2.697 -1.414
H -1.769 -1.430 -0.470
H 1.435 -3.453 -0.511
H 1.444 0.226 -0.330
H 0.104 1.043 1.854
H 0.047 3.008 -0.290
H 0.719 3.202 1.208

15
transition state, 35.1 kcal/mol above the reactant
N -0.576 -2.296 -0.426
C 0.674 -1.516 -0.474
S 1.862 -2.734 -0.823
C 0.681 -0.196 -0.286
O -0.527 0.455 -0.102
C -0.448 1.561 0.741
N 0.261 2.611 0.128
F -1.766 1.873 0.991
H -1.218 -2.051 -1.174
H -1.061 -2.217 0.463
H 0.282 -3.260 -0.650
H 1.570 0.413 -0.329
H 0.007 1.303 1.698
H -0.198 2.899 -0.725
H 0.364 3.401 0.748

15
product, 20.1 kcal/mol relative to the reactant
N -0.516 -2.123 -0.633
C 0.849 -1.464 -0.729
S 2.058 -2.529 -1.224
C 0.788 -0.155 -0.427
O -0.456 0.420 -0.148
C -0.430 1.342 0.896
N 0.164 2.544 0.475
F -1.762 1.483 1.238
H -0.753 -2.466 -1.561
H -1.220 -1.466 -0.287
H -0.412 -2.937 -0.030
H 1.640 0.502 -0.458
H 0.084 0.944 1.771
H -0.325 2.924 -0.323
H 0.202 3.226 1.218

Bond lengths, start to saddle to product (Å; atoms in order): S3–H11 1.34, 1.68, 2.77; N1–H11 2.81, 1.31, 1.02